[1,5] shift of a group: 19 computed examples (gas phase, electronic energies; closed-shell steps only)

reaction energy, barrier in kcal/mol
ClCc1ccccn1 | C=C1C=CC(Cl)C=N1 | +26.9 ± 0.6 | 70.4 ± 0.6
COP(=O)(OC)Oc1ncccc1[N+](=O)[O-] | COP(=O)(OC)O/[N+]([O-])=C1/C=CC=NC1=O | +25.4 ± 1.1 | 43.8 ± 1.1
CSc1cccnc1C(N)=O | CO/C(N)=C1/N=CC=CC1=S | +34.0 ± 0.8 | 69.8 ± 0.8
CSc1cccnc1P(C)(C)=O | COP(C)(C)=C1N=CC=CC1=S | +24.9 ± 0.8 | 70.8 ± 0.8
NCC(=S)C#CCF | C=C=C=C(CN)SF | +19.9 ± 0.6 | 75.2 ± 0.6
CC(=O)Oc1cccnc1C=O | CC(=O)O/C=C1/N=CC=CC1=O | +20.8 ± 0.8 | 28.0 ± 0.9
FCc1ncccc1-c1ccccc1 | C=c1nccc/c1=C1\C=CC=CC1F | +50.6 ± 1.0 | 75.1 ± 1.0
C[Si](C)(C)c1cccnc1CCl | C=C1N=CC(Cl)C=C1[Si](C)(C)C | +26.4 ± 0.8 | 67.0 ± 0.9
c1cncc(C2CC2)c1 | C1=CC2CCC=C1C=N2 | +47.6 ± 0.6 | 88.3 ± 0.7
N#Cc1ncccc1CCl | C=C1C=CC(Cl)N=C1C#N | +27.2 ± 0.7 | 71.2 ± 0.7
FCc1cccnc1Br | C=C1C=CC(F)N=C1Br | +21.4 ± 0.6 | 89.7 ± 0.7
C=C1C(ONC)=CC1C=O | CNOC1=C(CC=O)C=C1 | +36.7 ± 0.7 | 80.1 ± 0.7
ClCc1cccnc1-c1cccs1 | C=c1cccn/c1=C1\SC=CC1Cl | +39.6 ± 0.9 | 53.5 ± 0.9
C=Cc1cccnc1OS(C)(=O)=O | CS(=O)(=O)C/C=C1/C=CC=NC1=O | +13.7 ± 0.9 | 52.4 ± 0.9
Clc1ncccc1C1CO1 | ClC1=NC2C=CC1=COC2 | +54.3 ± 0.7 | 96.6 ± 2.1
CN(C)c1ncccc1C(N)=O | C/N=C1\N=CC=C\C1=C(/N)OC | +44.9 ± 0.8 | 84.6 ± 0.8
Fc1ncccc1[SiH3] | FC1=C=CC=CN1[SiH3] | +48.8 ± 0.6 | 94.6 ± 0.6
S=C(N(Br)C#CCl)N1C=CC1 | [S-]/C(=N\C#CCl)[N+]1=CC(Br)C1 | -18.2 ± 0.8 | 24.3 ± 2.1
CC1=C(C)C(=N)CC1 | C=C(C)/C(C)=C1\CN1 | +49.5 ± 0.6 | 86.5 ± 0.6